Loss of hydrogen sulfide, calculated barrier and reaction energy (gas phase, electronic energies; products apart; closed-shell steps only; from a machine-learned potential)

(barrier, reaction energy; kcal/mol)
O=C=C=NC(O)S>>O=C=C=NC=O.S  49.5 ± 0.5  8.9 ± 0.5
N[Si]1(N)C=C=NCC1S>>N[Si]1(N)C=C=NC=C1.S  72.5 ± 2.1  17.6 ± 0.6
C[BH-](C)/[NH+]=C(\C)S>>CC#[N+][BH-](C)C.S  73.4 ± 0.5  15.8 ± 0.5
CC(C)[C@H](C)O[C@H](N)S>>CC(C)C(C)OC=N.S  36.7 ± 0.6  7.0 ± 0.6
CC/C(C)=C(/C)SS>>C/C=C(\C)C(C)=S.S  49.2 ± 0.6  17.6 ± 0.6
CC/N=C(/O)CS>>C=C(O)/N=C/C.S  62.9 ± 0.5  23.1 ± 0.5
FC1(S)NNO1>>FC1=NNO1.S  54.4 ± 0.4  12.8 ± 0.4
CC(C)(CN)CNS>>CC(C)(C=N)CN.S  80.3 ± 0.6  5.9 ± 0.6
C=N[C@H](C)[C@@](C)(S)C(C)C>>C=N/C(C)=C(/C)C(C)C.S  68.3 ± 0.7  18.4 ± 0.7
C[C@H](S)[C@H]1C=CS1>>C=CC1C=CS1.S  69.7 ± 0.5  23.2 ± 0.5